Ring closure (ring of 4), calculated (gas phase, no zero-point energy; closed-shell steps only; from a machine-learned potential)

(reaction energy; kcal/mol)
C=C(O)/C=C(\N)CC → CCC1(N)C=C(O)C1: 15.3 ± 0.6
C=CCC(=C)C(=C=O)COC → C=CCC1=C(COC)C(=O)C1: -1.3 ± 0.5
C#CC(N)(Cl)C(C)C → CC(C)C1(Cl)[C-]=C[NH2+]1: 55.5 ± 0.6
C=CC([O-])(C=C)N(C)C → C=CC1(N(C)C)[CH-]CO1: 40.0 ± 0.6
C#CC[CH-]C#N → N#CC1C=[C-]C1: 12.7 ± 0.4
C=CC([O-])(C=C)c1ccc(OC)cc1 → C=CC1(c2ccc(OC)cc2)[CH-]CO1: 41.8 ± 0.6
C=CC([O-])(C=C)c1ccc(C)cc1 → C=CC1(c2ccc(C)cc2)[CH-]CO1: 42.3 ± 0.5
C=N/C(=C\S)C(=O)OC → COC(=O)C1=NCC1S: 9.7 ± 0.6
N#C[CH-]c1cccs1 → N#C[C@H]1C2=C[CH-][C@@H]1S2: 73.1 ± 0.6
C#CC([O-])(C=C)C=C → C=CC1(C=C)[C-]=CO1: 22.3 ± 0.3
C=C(Cl)C(C)=O → CC1=C(Cl)CO1: 27.1 ± 0.4
N#C[CH-]Cc1ccccc1 → N#C[C@H]1CC2=C[CH-]C=C[C@@H]21: 36.6 ± 0.7